[R]CC(=O)F with hydroxyborane: computed barriers against R (gas phase, no zero-point energy; reactants and products apart; lowest routes found; ±2 kJ/mol)

R = hydroxy: BO.O=C(F)CO → BOC(=O)CO.F

| R | barrier (kJ/mol) | reaction energy (kJ/mol) |
|---|---|---|
| 4-methoxyphenyl | 150 | 4 |
| fluoro | 160 | 4 |
| fluoromethyl | 162 | 6 |
| hydroxymethyl | 162 | 15 |
| hydroxy | 163 | 12 |
| trifluoromethoxy | 168 | 2 |
| chloro | 168 | 4 |
| bromo | 169 | 1 |
| difluoromethyl | 185 | 6 |